Isomers, calculated energies in kcal/mol (gas phase, electronic energies; best shapes found; machine-learned potential, ±0.8 kcal/mol)

isomer,energy
CC[C@@]1(C(=S)OC)C[C@@H](C)S1,0.0
COC(=S)[C@@]1(S)C[C@@H](C)[C@@H]1C,4.7
C=CCC(S)(CC)C(=S)OC,8.1
C=CC[C@@]1(CC)S[C@@]1(S)OC,20.3